Computed reactions and their energies (electronic energies, gas phase; reactants and products apart; closed-shell steps only; from a machine-learned potential, ±0.6 kcal/mol)

Reactions of C=CC=C.O=C/C=C\C1CC1
1. O=C[C@H]1CC=CC[C@H]1C1CC1; ΔE -40.1 kcal/mol  ([4+2] cycloaddition)
2. C/C=C\CC(=O)/C=C\C1CC1; ΔE -26.6 kcal/mol  (addition)
3. C=CC(=C)C(/C=C\O)C1CC1; ΔE -13.9 kcal/mol  (addition)
4. C=C[C@H]1CCC[C@@H]1/C=C\C=O; ΔE -42.2 kcal/mol

---

Reactions of C1=CCC=C1.O=C/C=C\Br
1. O=C[C@H]1[C@@H](Br)[C@H]2C=C[C@@H]1C2; ΔE -28.4 kcal/mol  ([4+2] cycloaddition)
2. Br/C=C\[C@H]1O[C@@H]2C=C[C@H]1C2; ΔE -9.5 kcal/mol  ([4+2] cycloaddition)
3. OC(/C=C\Br)C1C=CC=C1; ΔE -13.9 kcal/mol  (addition)
4. Br[C@H]1C=CO[C@H]2CC=C[C@@H]12; ΔE -27.0 kcal/mol  ([4+2] cycloaddition)
5. O=C[C@H]1[C@@H](Br)[C@@H]2CC=C[C@H]12; ΔE -21.4 kcal/mol  ([2+2] cycloaddition)
6. O=CC(CBr)C1C=CC=C1; ΔE -24.1 kcal/mol  (addition)
7. O=C(/C=C\Br)C1C=CCC1; ΔE -22.3 kcal/mol  (addition)

---

Reactions of NCC=O.c1c[nH]cn1
1. NC[C@H]1O[C@@H]2C=N[C@H]1N2; ΔE 12.4 kcal/mol  ([4+2] cycloaddition)
2. NCC(O)C1N=CC=N1; ΔE -2.4 kcal/mol  (addition)
3. N/C=C/OC1CN=CN1; ΔE 9.5 kcal/mol  (addition)
4. C1=NC=NC1.N/C=C/O; ΔE 25.7 kcal/mol
5. NCC(O)c1cnc[nH]1; ΔE -16.3 kcal/mol  (addition)
6. O=CCNC1CNC=N1; ΔE 1.4 kcal/mol  (addition)

---

Reactions of C=P(C)(C)C.NCCCl
1. CP(C)(C)(C)NCCCl; ΔE -8.7 kcal/mol  (addition)
2. CNCCCl.CP(C)C; ΔE -20.0 kcal/mol
3. CP(C)(C)(N)CCCCl; ΔE -17.1 kcal/mol

---

Reactions of CC(Cl)CC(=O)NCF
1. C=CCC(=O)NCF.Cl; ΔE 21.3 kcal/mol  (loss of hydrogen chloride)
2. C/C=C/C(=O)NCF.Cl; ΔE 19.4 kcal/mol  (loss of hydrogen chloride)
3. C=NC(=O)CC(C)Cl.F; ΔE 24.2 kcal/mol  (loss of hydrogen fluoride)
4. CC(Cl)/C=C(\O)NCF; ΔE 21.7 kcal/mol  ([1,3] hydrogen shift)
5. C=C(O)NCF.C=CCl; ΔE 50.4 kcal/mol
6. CC(Cl)CC(=N)OCF; ΔE 17.2 kcal/mol  ([1,3] shift of a group)
7. CC(C)Cl.O=C=NCF; ΔE 20.0 kcal/mol

---

Reactions of CC[C@](C)(F)C[C@H](N)CN
1. CCC(C)(F)/C=C/CN.N; ΔE 16.6 kcal/mol  (loss of ammonia)
2. C=C(N)CC(C)(F)CC.N; ΔE 7.1 kcal/mol  (loss of ammonia)
3. CCC(C)(C)F.N=CCN; ΔE 17.4 kcal/mol
4. C=N.CCC(C)(F)CCN; ΔE 24.7 kcal/mol

---

Reactions of BO.NC(=O)/C=C/C=O
1. NC(=O)C/C=C\OBO; ΔE -55.0 kcal/mol  (addition)
2. NC(=O)/C=C/COBO; ΔE -51.0 kcal/mol  (addition)
3. NC(=O)C(BO)CC=O; ΔE -34.9 kcal/mol  (addition)
4. N/C(=C/CC=O)OBO; ΔE -36.9 kcal/mol  (addition)
5. BOC(N)(O)/C=C/C=O; ΔE 7.3 kcal/mol  (addition)

---

Reactions of O=C/C=C\S.Oc1ccccc1
1. O=C[C@H]1[C@@H](S)[C@@H]2C=C[C@H]1C(O)=C2; ΔE 8.3 kcal/mol  ([4+2] cycloaddition)
2. O=C=C[C@H](S)[C@]1(O)C=CC=CC1; ΔE 16.1 kcal/mol  (addition)